Retro-[4+2] cycloaddition: 12 computed examples (electronic energies, gas phase; products apart; closed-shell steps only)

reaction energy, barrier in kcal/mol
OC1=NNC=CC1>>C=CC=N.N#CO  24.1 ± 0.5  54.4 ± 0.5
OC1=C=NCCS1>>C=C.N#CC(O)=S  -19.4 ± 0.5  16.2 ± 0.5
[SiH3]C[C@H](Cl)[C@H]1C=NOCC1>>C=C.O=N/C=C/C(Cl)C[SiH3]  47.8 ± 0.7  63.9 ± 0.7
NOC1=CCOCN1>>C=CC(=N)ON.C=O  16.5 ± 0.6  34.1 ± 0.6
CC1=C=C(CO)CCP1Br>>C/C(C#CCO)=P\Br.C=C  31.1 ± 0.7  43.6 ± 0.7
CC1=NN(C)CCC1F>>C/N=N/C(C)=C/F.C=C  46.2 ± 0.6  65.2 ± 0.7
OC1=CNC(Br)OC1=S>>N=CC(O)=C=S.O=CBr  45.6 ± 0.6  51.5 ± 0.7
CCC1=C=CC(C)CC1>>C#CC(=C)CC.C=CC  18.0 ± 0.4  49.4 ± 0.4
C=C1[C@H](F)C(=N)C2=N[C@H]12>>C=C=CF.N=C=C1C=N1  59.4 ± 0.6  74.6 ± 0.7
CCN1C=C[C@H](C)O[C@H]1C>>C/C=C/C=N/CC.CC=O  18.3 ± 0.7  36.9 ± 0.7
OC1=C=NCCS1>>C=NC#CO.C=S  40.6 ± 0.5  47.2 ± 0.5
COC1=NCCC(C)O1>>C=CC.C=NC(=O)OC  27.5 ± 0.6  48.6 ± 0.7